Calculated barriers (electronic energies, gas phase; relative to separate molecules; machine-learned potential, ±3 kJ/mol)

Reactions of N=C=NC[SiH3].[CH2-][S+](C)C
- C[S+](C)C/C([NH-])=N\C[SiH3]: barrier 33 kJ/mol
- C[S+](C)C/C([NH-])=N/C[SiH3]: barrier 38 kJ/mol